Computed reactions and their energies (gas phase, no zero-point energy; products apart; closed-shell steps only)

Reactions of C[C@@]1(C=O)C[C@H]1N
- CC1=COC(N)C1: reaction energy -11.8 ± 0.5 kcal/mol
- CC(=C/O)/C=C/N: reaction energy -2.7 ± 0.5 kcal/mol
- CC(=C=O)CCN: reaction energy -1.1 ± 0.5 kcal/mol
- CC(C)(C=N)C=O: reaction energy -8.2 ± 0.5 kcal/mol

Reactions of C=CC(C)(C)OC
- C=O.CC=C(C)C: reaction energy 8.8 ± 0.3 kcal/mol
- C=CC(=C)C.CO: reaction energy 14.0 ± 0.3 kcal/mol
- CC1(C)CCCO1: reaction energy -21.6 ± 0.3 kcal/mol
- C=C=C(C)C.CO: reaction energy 27.2 ± 0.3 kcal/mol

Reactions of CC(=O)OC[SiH2]c1ccncc1
- CC=O.c1cc([SiH]2CO2)ccn1: reaction energy 28.1 ± 0.8 kcal/mol
- C=[SiH]c1ccncc1.CC(=O)O: reaction energy 29.2 ± 0.8 kcal/mol
- C=C(O)OC[SiH2]c1ccncc1: reaction energy 28.1 ± 0.8 kcal/mol

Reactions of C/C(Br)=N\COCCO
- C=NC(C)Br.O=CCO: reaction energy 6.4 ± 0.6 kcal/mol
- C=NC(=C)Br.OCCO: reaction energy 24.5 ± 0.6 kcal/mol
- C/C(Br)=N\CO.C=CO: reaction energy 12.2 ± 0.6 kcal/mol
- C=NC(C)(Br)CO.C=O: reaction energy 10.6 ± 0.6 kcal/mol
- C[C@@]1(Br)NCO[C@H]1CO: reaction energy -16.2 ± 0.6 kcal/mol
- C=O.COC/N=C(\C)Br: reaction energy 21.8 ± 0.6 kcal/mol